Isomers, calculated energies in kcal/mol (gas phase, electronic energies; best shapes found; from a machine-learned potential, ±0.5 kcal/mol)

isomer,energy
C/C=C1/C=CC1=N,0
C#C/C(N)=C\C=C,7
C=C=C(N)C#CC,23
C=CC1=C(N)C1=C,23
C#CC(N)=C=CC,25